Lowest calculated barriers found (gas phase, no zero-point energy; reactants and products apart; closed-shell steps only)

Reactant: C=C(CC)N(O)CC
Product: C=C.CC/C(C)=N/O
Reaction energy: 31 ± 2 kJ/mol
Barrier: 214 ± 2 kJ/mol

Reactant: C=C(CC)N(O)CC
Product: C=C(CC)/N=C\C.O
Reaction energy: -104 ± 2 kJ/mol
Barrier: 248 ± 3 kJ/mol

Reactant: C=C(CC)N(O)CC
Product: CCN1OC1(C)CC
Reaction energy: 5 ± 2 kJ/mol
Barrier: 264 ± 2 kJ/mol

Reactant: C[C@@H](N)[C@](C)(N)C(N)N
Product: C[C-]([NH3+])C(C)N.N=CN
Reaction energy: 290 ± 3 kJ/mol
Barrier: 303 ± 3 kJ/mol

Reactant: C[C@@H](N)[C@](C)(N)C(N)N
Product: C=C(C(C)N)C(N)N.N
Reaction energy: 84 ± 3 kJ/mol
Barrier: 341 ± 3 kJ/mol

Reactant: C[C@@H](N)[C@](C)(N)C(N)N
Product: C.CC(N)C(=N)C(N)N
Reaction energy: 66 ± 3 kJ/mol
Barrier: 374 ± 9 kJ/mol

Reactant: C[C@@H](N)[C@](C)(N)C(N)N
Product: CC(=N)C(N)N.CCN
Reaction energy: 86 ± 3 kJ/mol
Barrier: 426 ± 3 kJ/mol

Reactant: C=CC(Cl)PO.CNSC(F)=S
Product: C[C@@H]([C@@H](Cl)PO)N(C)SC(F)=S
Reaction energy: -69 ± 4 kJ/mol
Barrier: 234 ± 4 kJ/mol

Reactant: C=CC(Cl)PO.CNSC(F)=S
Product: C[C@@H]([C@H](Cl)PO)N(C)SC(F)=S
Reaction energy: -68 ± 4 kJ/mol
Barrier: 250 ± 4 kJ/mol

Reactant: C=CC(Cl)PO.CNSC(F)=S
Product: CN(CCC(Cl)PO)SC(F)=S
Reaction energy: -74 ± 4 kJ/mol
Barrier: 306 ± 4 kJ/mol

Reactant: CC1(CO)CC12CNC2
Product: CC1(CC2CNC2)CO1
Reaction energy: 10 ± 3 kJ/mol
Barrier: 298 ± 3 kJ/mol

Reactant: CS(=O)CCCC(=O)O
Product: C=CCC(=O)O.CSO
Reaction energy: 91 ± 3 kJ/mol
Barrier: 162 ± 3 kJ/mol

Reactant: CS(=O)CCCC(=O)O
Product: CS(=O)CCC=C(O)O
Reaction energy: 85 ± 3 kJ/mol
Barrier: 198 ± 3 kJ/mol

Reactant: CS(=O)CCCC(=O)O
Product: C[S+](O)CC/C=C(\[O-])O
Reaction energy: 193 ± 3 kJ/mol
Barrier: 199 ± 3 kJ/mol

Reactant: CS(=O)CCCC(=O)O
Product: [CH2-][S+](O)CCCC(=O)O
Reaction energy: 119 ± 3 kJ/mol
Barrier: 209 ± 3 kJ/mol

Reactant: CS(=O)CCCC(=O)O
Product: C[S+](O)[CH-]CCC(=O)O
Reaction energy: 120 ± 3 kJ/mol
Barrier: 215 ± 3 kJ/mol

Reactant: CS(=O)CCCC(=O)O
Product: C[S+]1[CH-]CCC(O)(O)O1
Reaction energy: 182 ± 3 kJ/mol
Barrier: 227 ± 3 kJ/mol

Reactant: CS(=O)CCCC(=O)O
Product: C=CC(=O)O.[CH2-][S+](C)O
Reaction energy: 221 ± 3 kJ/mol
Barrier: 293 ± 3 kJ/mol

Reactant: CS(=O)CCCC(=O)O
Product: CS(=O)CCC=C=O.O
Reaction energy: 164 ± 3 kJ/mol
Barrier: 336 ± 3 kJ/mol

Reactant: C=C1N2NC12C.CN(C)C(=N)F
Product: C=C1N2N([C@@](N)(F)N(C)C)[C@]12C
Reaction energy: -22 ± 4 kJ/mol
Barrier: 180 ± 4 kJ/mol